Lowest calculated barriers found (gas phase, no zero-point energy; machine-learned potential)

reaction, reaction energy, barrier (kcal/mol)
C[SiH2]/C(C)=C(\Cl)C1CO1>>C=C([SiH2]C)/C(Cl)=C\CO,-10.0 ± 0.6,48.0 ± 2.1
C[SiH2]/C(C)=C(\Cl)C1CO1>>C[SiH2]OCC1C(C)=C1Cl,-5.3 ± 0.6,58.9 ± 0.7